Lowest calculated barriers found (gas phase, electronic energies; reactants and products apart; closed-shell steps only; machine-learned potential)

**OC=C=C=CCCBr**
→ O=CC=C=CCCBr: activation energy 48.0 ± 0.6 kcal/mol   reaction energy -18.5 ± 0.6 kcal/mol  ([1,3] hydrogen shift)
→ O=CC#CCCCBr: activation energy 48.0 ± 0.6 kcal/mol   reaction energy -14.8 ± 0.6 kcal/mol  ([1,5] hydrogen shift)
→ Br.C=CC=C=C=CO: activation energy 59.1 ± 0.6 kcal/mol   reaction energy 16.4 ± 0.6 kcal/mol  (loss of hydrogen bromide)
→ OCC#C/C=C/CBr: activation energy 65.5 ± 0.6 kcal/mol   reaction energy -4.9 ± 0.6 kcal/mol  ([1,5] hydrogen shift)
→ OCC#C/C=C\CBr: activation energy 69.7 ± 0.6 kcal/mol   reaction energy -5.8 ± 0.6 kcal/mol  ([1,5] hydrogen shift)
→ OCC#C[C@H]1C[C@@H]1Br: activation energy 81.5 ± 0.6 kcal/mol   reaction energy 5.2 ± 0.6 kcal/mol

**C=CO.CC(Cl)OC(F)(F)F**
→ CC=O.C[C]OC(F)(F)F.Cl: activation energy 60.2 ± 0.8 kcal/mol   reaction energy 65.9 ± 0.8 kcal/mol  (loss of hydrogen chloride)
→ C[C@H](O)[C@](C)(Cl)OC(F)(F)F: activation energy 77.9 ± 0.8 kcal/mol   reaction energy -23.4 ± 0.8 kcal/mol  (addition)
→ C[C@H](Cl)OC(F)(F)C[C@H](O)F: activation energy 95.5 ± 0.8 kcal/mol   reaction energy -23.7 ± 0.8 kcal/mol

**Br.CC(Cl)c1ccco1**
→ C[C@H](Cl)[C@]1(Br)C=CCO1: activation energy 19.6 ± 0.7 kcal/mol   reaction energy -4.3 ± 0.6 kcal/mol  (addition)
→ C[C@H](Cl)[C@@H]1C=C[C@@H](Br)O1: activation energy 23.8 ± 0.6 kcal/mol   reaction energy -4.2 ± 0.6 kcal/mol  (addition)
→ C[C@H](Cl)[C@H]1C=C[C@H](Br)O1: activation energy 25.4 ± 0.6 kcal/mol   reaction energy -4.5 ± 0.6 kcal/mol  (addition)
→ C[C@H](Cl)[C@H]1OC=C[C@@H]1Br: activation energy 26.9 ± 0.7 kcal/mol   reaction energy -3.4 ± 0.7 kcal/mol  (addition)
→ C[C@H](Cl)[C@]1(Br)CC=CO1: activation energy 30.2 ± 0.7 kcal/mol   reaction energy -3.1 ± 0.7 kcal/mol  (addition)
→ C[C@H](Cl)[C@@]1(Br)CC=CO1: activation energy 31.2 ± 0.7 kcal/mol   reaction energy -4.3 ± 0.7 kcal/mol  (addition)
→ C[C@H](Cl)C1=CC[C@@H](Br)O1: activation energy 32.1 ± 0.7 kcal/mol   reaction energy -4.7 ± 0.6 kcal/mol  (addition)

**C=C=CC(=O)Cl**
→ C=C(Cl)C=C=O: activation energy 35.3 ± 0.4 kcal/mol   reaction energy -3.0 ± 0.4 kcal/mol  ([1,3] shift of a group)
→ C=C=C=C=O.Cl: activation energy 48.3 ± 0.4 kcal/mol   reaction energy 33.1 ± 0.4 kcal/mol  (loss of hydrogen chloride)
→ C#C/C=C(\O)Cl: activation energy 50.5 ± 0.5 kcal/mol   reaction energy 15.9 ± 0.4 kcal/mol  ([1,5] hydrogen shift)
→ C#CC=C=O.Cl: activation energy 52.4 ± 0.4 kcal/mol   reaction energy 29.0 ± 0.4 kcal/mol  (loss of hydrogen chloride)
→ C=C=C=C(O)Cl: activation energy 71.6 ± 0.4 kcal/mol   reaction energy 29.4 ± 0.4 kcal/mol  ([1,3] hydrogen shift)

**Cc1ccc(CCCl)cc1.O=[N+]([O-])O**
→ CC1=CC=C(CCCl)[C@H]2ON(O)O[C@@H]12: activation energy 44.0 ± 1.0 kcal/mol   reaction energy 21.1 ± 1.0 kcal/mol  ([3+2] cycloaddition)
→ C[C@]12C=CC(CCCl)=C[C@H]1ON(O)O2: activation energy 45.1 ± 1.0 kcal/mol   reaction energy 21.8 ± 1.0 kcal/mol  ([3+2] cycloaddition)

**COC(C)(C[SiH3])C(C)(C)S**
→ C=C(C)C(C)(C[SiH3])OC.S: activation energy 63.9 ± 0.8 kcal/mol   reaction energy 18.3 ± 0.7 kcal/mol  (loss of hydrogen sulfide)
→ C=C(C[SiH3])C(C)(C)S.CO: activation energy 64.7 ± 0.7 kcal/mol   reaction energy 14.4 ± 0.7 kcal/mol  (loss of methanol)
→ CC(C)=S.COC(C)C[SiH3]: activation energy 70.0 ± 0.7 kcal/mol   reaction energy 15.9 ± 0.7 kcal/mol
→ C[SiH2]CC(C)(O)C(C)(C)S: activation energy 93.8 ± 2.1 kcal/mol   reaction energy -26.1 ± 0.7 kcal/mol

**CC[C@H](C)[C@@H](Cl)C(C)(C)Cl**
→ CCC(C)C(Cl)=C(C)C.Cl: activation energy 57.7 ± 0.7 kcal/mol   reaction energy 15.7 ± 0.7 kcal/mol  (loss of hydrogen chloride)
→ CC/C(C)=C\C(C)(C)Cl.Cl: activation energy 59.0 ± 0.7 kcal/mol   reaction energy 17.0 ± 0.7 kcal/mol  (loss of hydrogen chloride)
→ CC.C[C@H]1C[C@@](C)(Cl)[C@@H]1Cl: activation energy 105.9 ± 2.1 kcal/mol   reaction energy 20.9 ± 0.7 kcal/mol  (loss of ethane)

**C=CN(C)C.CC(Cl)C(=O)O**
→ C/C(Cl)=C(\O)OC(C)N(C)C: activation energy 29.9 ± 0.8 kcal/mol   reaction energy 9.1 ± 0.8 kcal/mol  (addition)
→ CC(Cl)C(=O)OCCN(C)C: activation energy 52.4 ± 0.8 kcal/mol   reaction energy -9.9 ± 0.8 kcal/mol  (addition)

**OC(F)(CCS)SBr**
→ F.O=C(CCS)SBr: activation energy 39.1 ± 0.6 kcal/mol   reaction energy 0.7 ± 0.6 kcal/mol  (loss of hydrogen fluoride)
→ O=C(F)CCS.SBr: activation energy 43.5 ± 0.6 kcal/mol   reaction energy 3.5 ± 0.6 kcal/mol
→ O/C(F)=C/CS.SBr: activation energy 58.2 ± 0.6 kcal/mol   reaction energy 28.0 ± 0.6 kcal/mol
→ O/C(F)=C\CS.SBr: activation energy 60.8 ± 0.6 kcal/mol   reaction energy 25.8 ± 0.6 kcal/mol

**BO.CC(Cl)C(F)(F)F**
→ OBCC(Cl)C(F)(F)F.[H][H]: activation energy 44.2 ± 0.6 kcal/mol   reaction energy 2.9 ± 0.6 kcal/mol
→ CC(Cl)(BO)C(F)(F)F.[H][H]: activation energy 50.0 ± 0.6 kcal/mol   reaction energy 2.6 ± 0.6 kcal/mol
→ CCC(F)(F)F.OBCl: activation energy 65.5 ± 0.7 kcal/mol   reaction energy -41.3 ± 0.6 kcal/mol

**C#CC(C)OCO**
→ C=C=CC.O=CO: activation energy 43.3 ± 0.3 kcal/mol   reaction energy -13.2 ± 0.3 kcal/mol  (loss of formic acid)
→ C#CC(C)O.C=O: activation energy 48.4 ± 0.3 kcal/mol   reaction energy 16.1 ± 0.3 kcal/mol  (loss of formaldehyde)
→ C=C1OCOC1C: activation energy 60.1 ± 0.3 kcal/mol   reaction energy -28.2 ± 0.3 kcal/mol
→ C=O.CC=C=CO: activation energy 61.6 ± 0.3 kcal/mol   reaction energy 14.4 ± 0.3 kcal/mol  (loss of formaldehyde)
→ CC=C=COCO: activation energy 67.4 ± 0.3 kcal/mol   reaction energy -1.5 ± 0.3 kcal/mol  ([1,3] shift of a group)
→ C#CC=C.OCO: activation energy 68.0 ± 0.3 kcal/mol   reaction energy 13.4 ± 0.3 kcal/mol
→ CC1C=COCO1: activation energy 77.5 ± 0.3 kcal/mol   reaction energy -29.4 ± 0.3 kcal/mol

**C=CC(=C)OC.CC#CCCCl**
→ COC1=CCC(C)=C(CCCl)C1: activation energy 29.0 ± 0.8 kcal/mol   reaction energy -56.5 ± 0.8 kcal/mol  ([4+2] cycloaddition)
→ C=C(OC)[C@H](C)[C@H](C#CC)CCl: activation energy 50.3 ± 2.2 kcal/mol   reaction energy -22.1 ± 0.8 kcal/mol  (addition)